Calculated reactions, lowest barriers found (gas phase, no zero-point energy; products apart; machine-learned potential, ±0.03 eV)

From CC(=S)C1(CN)C=CC1=N
→ CC(=S)/C(=C/C=C=N)CN: barrier 1.49 eV   ΔE = -0.09 eV  (ring opening)
→ C=N.CC(=S)C1=CCC1=N: barrier 2.21 eV   ΔE = +0.91 eV
→ C[C@@]12SNC3=C[C@@H]1[C@]32CN: barrier 2.72 eV   ΔE = +2.23 eV
→ CC(=S)[C@@]12CN[C@@H]1C=C2N: barrier 3.41 eV   ΔE = +0.41 eV
→ C=CC(C#N)(CN)C(C)=S: barrier 3.75 eV   ΔE = -0.79 eV